Loss of ammonia, calculated (electronic energies, gas phase; products apart; closed-shell steps only; from a machine-learned potential)

(barrier, reaction energy; kcal/mol)
CC1=NC(N)(O)CC=C1O>>CC1=NC(=O)CC=C1O.N  40.6 ± 0.7  7.0 ± 0.7
C[C@@H]1C[C@](N)(O)[C@H]1C>>C[C@@H]1CC(=O)[C@H]1C.N  41.7 ± 0.6  8.1 ± 0.6
C/N=C(/C(N)NC)N(C)C>>C/N=C(/C=N/C)N(C)C.N  53.8 ± 0.7  11.3 ± 0.7
N[C@@H]1C(O)=CN(N)[C@@H]1Cl>>N.NC1=C(O)C=NC1Cl  56.2 ± 2.1  -12.0 ± 0.6
C=CC(=C)CCSN>>C=CC(=C)CC=S.N  60.2 ± 0.6  9.7 ± 0.6
C[C@@H]1CC[C@@H](F)N1CCN>>C=CN1[C@H](C)CC[C@H]1F.N  64.5 ± 0.7  9.1 ± 0.7
N/C(=N\O)[C@@H](Br)[C@H](N)N=O>>N.O=N[C@H]1N/C(=N\O)[C@H]1Br  67.8 ± 0.7  33.5 ± 0.7
CC(C)OC(C)N(C)N>>C=NC(C)OC(C)C.N  68.4 ± 2.1  -6.8 ± 0.6
CC1CNOC1(N)N>>CC1=C(N)ONC1.N  73.0 ± 0.6  20.9 ± 0.6
C=C[C@@H](N)CC[C@@H](C)N>>C=CC(N)C/C=C/C.N  73.2 ± 0.7  14.3 ± 0.6